Easiest reactions found, calculated (gas phase, no zero-point energy; products apart, ions in contact; closed-shell steps only)

reactant: CC(C)(C)[NH2+]C1CO1
product: CC(C)(C)[NH2+]CC=O
barrier: 65.5 ± 2.2 kcal/mol
reaction energy: -24.2 ± 0.6 kcal/mol

reactant: CC(C)(C)[NH2+]C1CO1
product: CC(C)(C)[NH2+][C-]1C[OH+]1
barrier: 71.1 ± 0.6 kcal/mol
reaction energy: 57.1 ± 0.6 kcal/mol

reactant: CC(C)(C)[NH2+]C1CO1
product: C.CC(C)=[NH+]C1CO1
barrier: 78.3 ± 0.6 kcal/mol
reaction energy: 9.6 ± 0.6 kcal/mol


reactant: CCCOC(=O)OCC(F)(F)F
product: C=CC.O=C(O)OCC(F)(F)F
barrier: 51.5 ± 0.8 kcal/mol
reaction energy: 16.0 ± 0.8 kcal/mol

reactant: CCCOC(=O)OCC(F)(F)F
product: CCCOC(=O)OC=C(F)F.F
barrier: 78.9 ± 0.8 kcal/mol
reaction energy: 34.6 ± 0.8 kcal/mol

reactant: CCCOC(=O)OCC(F)(F)F
product: O=C1CCCO1.OCC(F)(F)F
barrier: 88.8 ± 0.8 kcal/mol
reaction energy: 11.2 ± 0.8 kcal/mol


reactant: CC1=C(C)N(S)C(C)OC1=O
product: C[C@@H]1C(=O)O[C@H](C)N2S[C@@]12C
barrier: 53.1 ± 0.8 kcal/mol
reaction energy: 7.6 ± 0.8 kcal/mol

reactant: CC1=C(C)N(S)C(C)OC1=O
product: CC(=C=O)/C(C)=N/S.CC=O
barrier: 53.7 ± 0.8 kcal/mol
reaction energy: 38.7 ± 0.8 kcal/mol

reactant: CC1=C(C)N(S)C(C)OC1=O
product: CC1=C([O-])O[C@@H](C)[N+](=S)[C@H]1C
barrier: 62.5 ± 2.1 kcal/mol
reaction energy: 39.0 ± 2.2 kcal/mol

reactant: CC1=C(C)N(S)C(C)OC1=O
product: C=COC(=O)C(C)/C(C)=N/S
barrier: 71.5 ± 0.8 kcal/mol
reaction energy: 17.5 ± 0.8 kcal/mol

reactant: CC1=C(C)N(S)C(C)OC1=O
product: CC(=O)N(S)C(C)C(C)=C=O
barrier: 77.0 ± 0.8 kcal/mol
reaction energy: 14.2 ± 0.8 kcal/mol